Computed reactions, easiest found (gas phase, electronic energies; ±0.6 kcal/mol)

reaction, reaction energy, barrier (kcal/mol)
C=C=C=C(N)/N=C(/F)Cl >> NC1=NC(F)(Cl)CC#C1  4.8  27.9
C=C=C=C(N)/N=C(/F)Cl >> C=C=C1C(N)=NC1(F)Cl  -10.0  27.9
C=C=C=C(N)/N=C(/F)Cl >> CC#CC(=N)/N=C(/F)Cl  -12.3  45.1
C=C=C=C(N)/N=C(/F)Cl >> C=C=CC(=N)/N=C(/F)Cl  -13.9  47.6